Computed reactions and their energies (gas phase, no zero-point energy; reactants and products apart; closed-shell steps only)

Reactions of CC(=O)C/C=C(\C)C(C)C

| product | reaction energy (kcal/mol) |
|---|---|
| CC(C)[C@]1(C)C=C[C@@H](C)O1 | 1.6 ± 0.4 |

Reactions of Br.C=C/C=C/CF

| product | reaction energy (kcal/mol) |
|---|---|
| C/C=C\C(Br)CF | -17.6 ± 0.5 |
| C/C=C/C(Br)CF | -18.8 ± 0.5 |
| CC(Br)/C=C/CF | -19.2 ± 0.5 |
| C=CC(Br)CCF | -18.2 ± 0.5 |
| FCC/C=C/CBr | -18.3 ± 0.5 |
| C=CCC(Br)CF | -17.7 ± 0.5 |
| FC/C=C/CCBr | -17.1 ± 0.5 |

Reactions of C=C(C)C(N)=O.CN(C)C

| product | reaction energy (kcal/mol) |
|---|---|
| C/C(CCN(C)C)=C(\N)O | 1.7 ± 0.7 |
| C=C(C)C(N)(OC)N(C)C | 13.3 ± 0.7 |

Reactions of C#[N+][O-].C=C/C=C/C(C)(C)C

| product | reaction energy (kcal/mol) |
|---|---|
| C=C[C@H]1C=NO[C@@H]1C(C)(C)C | -42.9 ± 0.8 |
| C=C[C@H]1ON=C[C@@H]1C(C)(C)C | -42.0 ± 0.8 |
| CC(C)(C)/C=C/C1C=NOC1 | -40.6 ± 0.8 |
| C=C/C=C(\ON=C)C(C)(C)C | -23.3 ± 0.8 |
| C=C/C=C/C(C)(C)C.[C-]#[N+]O | 14.7 ± 0.8 |

Reactions of C=C/C=C/c1cccs1.O=[O+][O-]

| product | reaction energy (kcal/mol) |
|---|---|
| C(=C\C1COOO1)/c1cccs1 | -51.5 ± 0.8 |
| C=C/C=C/[C@]12OOO[C@H]1C=CS2 | -33.8 ± 0.9 |
| C=C/C=C(\OOO)c1cccs1 | -44.0 ± 0.9 |

Reactions of C/C(=C\CCl)CCl

| product | reaction energy (kcal/mol) |
|---|---|
| C=CC(=C)CCl.Cl | 16.9 ± 0.5 |

Reactions of NC1(F)CSCC1=O

| product | reaction energy (kcal/mol) |
|---|---|
| F.NC1=CSCC1=O | 4.8 ± 0.6 |
| F.N=C1CSCC1=O | 13.3 ± 0.6 |
| N[C@]1(F)CS[C@@H]2O[C@@H]21 | 21.9 ± 0.6 |
| NC1(F)CSC=C1O | 8.5 ± 0.6 |
| N=C(F)CSC[C]O | 64.6 ± 0.6 |
| C=C(O)C(N)(F)C=S | 25.1 ± 0.6 |
| CSCC(=O)C(=N)F | 15.0 ± 0.6 |

Reactions of C/C=C\C#N.C=CC=C

| product | reaction energy (kcal/mol) |
|---|---|
| C[C@H]1CC=CC[C@H]1C#N | -42.4 ± 0.6 |
| C/C=C\C1=NCC=CC1 | -19.1 ± 0.6 |
| C=C=CCC(C#N)CC | -8.7 ± 0.6 |
| C=CC(C)N=C=C=CC | 22.2 ± 0.6 |
| C=C=CC/N=C/C=C\C | 14.5 ± 0.6 |

Reactions of C/C=C/C(N)=O.CCO

| product | reaction energy (kcal/mol) |
|---|---|
| CCOC(C)/C=C(/N)O | 4.5 ± 0.6 |
| C/C=C/C(N)(O)OCC | 4.5 ± 0.6 |
| CCOC(C)CC(N)=O | -17.6 ± 0.6 |
| CCOC(CC)C(N)=O | -16.1 ± 0.6 |
| C[C@@H](CC(N)=O)[C@H](C)O | -26.4 ± 0.6 |

Reactions of CC#C/C=C(/C)OC(C)=O

| product | reaction energy (kcal/mol) |
|---|---|
| CC(=O)C=C=C(C)C(C)=O | -6.2 ± 0.4 |

Reactions of BC.C=C/C=C/c1cccs1

| product | reaction energy (kcal/mol) |
|---|---|
| CBC/C=C\Cc1cccs1 | -27.8 ± 0.8 |
| CBC/C=C/Cc1cccs1 | -27.4 ± 0.8 |
| CBC(/C=C/C)c1cccs1 | -28.3 ± 0.8 |
| BCC(C=C)/C=C1\CC=CS1 | 6.1 ± 0.8 |
| BCC/C=C/Cc1cccs1 | -13.5 ± 0.8 |

Reactions of CC(=O)C/C=C/C=C/CC(=O)O

| product | reaction energy (kcal/mol) |
|---|---|
| CC(=O)C/C=C/C1CCC(=O)O1 | -4.1 ± 0.5 |